Computed activation energies (gas phase, electronic energies; closed-shell steps only; machine-learned potential, ±3 kJ/mol)

reactant: CC(=O)C(C)(C)C[SiH3]
product: CC1O[SiH2]CC1(C)C
barrier: 182 kJ/mol

reactant: CC(=O)C(C)(C)C[SiH3]
product: CC1(C)CC1(C)O[SiH3]
barrier: 204 kJ/mol

reactant: CC(=O)C(C)(C)C[SiH3]
product: C=C(O)C(C)(C)C[SiH3]
barrier: 285 kJ/mol

reactant: CC(=O)C(C)(C)C[SiH3]
product: C=C=O.CC(C)C[SiH3]
barrier: 377 kJ/mol

reactant: CC(=O)C(C)(C)C[SiH3]
product: CC(C)(C)C(=O)C[SiH3]
barrier: 383 kJ/mol

---

reactant: NC1(S)SC(=O)CC/C1=N\O
product: [NH3+]C1([S-])SC(=O)CC/C1=N\O
barrier: 115 kJ/mol

reactant: NC1(S)SC(=O)CC/C1=N\O
product: NC(=S)/C(CCC(O)=S)=N/O
barrier: 139 kJ/mol

reactant: NC1(S)SC(=O)CC/C1=N\O
product: N=C1SC(=O)CC/C1=N\O.S
barrier: 154 kJ/mol

---

reactant: CC[C@@]1(N)C[C@@H](S)[C@H]1Cl
product: CC[C@@]1([NH3+])C[C@@H](S)[C-]1Cl
barrier: 266 kJ/mol

reactant: CC[C@@]1(N)C[C@@H](S)[C@H]1Cl
product: CCC(N)(CCl)CC=S
barrier: 294 kJ/mol

reactant: CC[C@@]1(N)C[C@@H](S)[C@H]1Cl
product: CC[C@](C)(N)[C@H](Cl)C=S
barrier: 305 kJ/mol

reactant: CC[C@@]1(N)C[C@@H](S)[C@H]1Cl
product: C=CS.CC/C(N)=C/Cl
barrier: 326 kJ/mol